Easiest reactions found, calculated (gas phase, electronic energies; products apart)

Start: NNSC(F)=S

| product | reaction energy (kJ/mol) | barrier (kJ/mol) | kind |
|---|---|---|---|
| FC(=S)S.N=N | 68 ± 2 | 94 ± 2 |  |
| F.N=N.S=C=S | 2 ± 2 | 180 ± 2 |  |
| N=S1SC1(N)F | -10 ± 2 | 225 ± 2 |  |

Start: C=CC(=O)C(C)(C)O

| product | reaction energy (kJ/mol) | barrier (kJ/mol) | kind |
|---|---|---|---|
| C=CC1(O)OC1(C)C | 80 ± 1 | 219 ± 1 |  |
| CC1OC(C)(C)C1=O | 28 ± 1 | 299 ± 2 |  |
| C=C(C)O.C=CC=O | 113 ± 1 | 335 ± 1 |  |
| C.C=CC(=O)C(C)=O | 55 ± 1 | 410 ± 1 | loss of methane |

Start: C=C[C@@]12C[C@@H](O1)C(=S)O2

| product | reaction energy (kJ/mol) | barrier (kJ/mol) | kind |
|---|---|---|---|
| C=CC(=C)OC(=S)C=O | -29 ± 3 | 162 ± 9 |  |
| C=C=C1CC(C(O)=S)O1 | 47 ± 3 | 217 ± 3 |  |
| C=CC1(O)CC2=C(O1)S2 | 188 ± 3 | 306 ± 3 |  |

Start: C=C(CC(=O)C(O)[SiH2]C)SN

| product | reaction energy (kJ/mol) | barrier (kJ/mol) | kind |
|---|---|---|---|
| C[SiH2][C@@H]1O[C@@](C)(SN)CC1=O | -52 ± 3 | 213 ± 3 |  |
| C[SiH2][C@@H]1O[C@](C)(SN)CC1=O | -44 ± 3 | 218 ± 3 |  |
| C=C(C)SN.C[SiH2]C(O)=C=O | 137 ± 3 | 242 ± 3 |  |
| C=C(/C=C(\O)C(O)[SiH2]C)SN | 38 ± 3 | 286 ± 3 | [1,3] hydrogen shift |
| C[SiH2][C@@H]1OC[C@@H](SN)CC1=O | -22 ± 3 | 297 ± 3 |  |
| C[SiH2][C@@H]1OC[C@H](SN)CC1=O | -21 ± 3 | 302 ± 3 |  |
| C[SiH2][C@@H](O)C(=O)C[C@@]1(C)NS1 | 6 ± 3 | 344 ± 3 |  |
| C=C(C)SNC(=O)C(O)[SiH2]C | -38 ± 3 | 374 ± 3 |  |
| C=C=CC(=O)C(O)[SiH2]C.NS | 179 ± 3 | 382 ± 3 |  |